Loss of methane, calculated reaction energy (electronic energies, gas phase; products apart; closed-shell steps only)

(reaction energy; kcal/mol)
C[Si](C)(C)Cl>>C.C=[Si](C)Cl  56.5 ± 0.4
CCC[C@H](C)[C@](C)(O)CC>>C.CCCC(C)C(=O)CC  4.2 ± 0.4
CC(O)=C=CF>>C.O=C=C=CF  10.8 ± 0.5
CC(C=S)/N=C\O>>C.O=C/N=C\C=S  14.7 ± 0.5
C=C(O)CC(C)(C)O>>C.C=C(O)CC(C)=O  9.8 ± 0.3
CS(=O)(=O)C(CC=O)COc1ccccc1>>C.O=CCC(COc1ccccc1)=S(=O)=O  39.1 ± 1.1
C=C(S)C(C)CC(C)=O>>C.C=C1SC(=O)CC1C  -5.5 ± 0.6
CCC1=C(C)CC(C)CO1>>C.C=C1CC(C)COC1=C  24.4 ± 0.4
CC(=O)CCCCC=O>>C.O=CC1CCCC1=O  5.7 ± 0.4
COCC(CC=O)CCC(C)=O>>C.CC(=O)CCC(C=O)CC=O  0.2 ± 0.5
C=C([SiH2]CC)C(C)(O)O>>C.C=C([SiH2]CC)C(=O)O  -4.9 ± 0.6
C[C@]1(O)C(=S)C[C@H]2C[C@H]21>>C.O=C1C(=S)C[C@H]2C[C@@H]12  13.6 ± 0.6
COC/C(C)=N/C(C)O>>C.C=C(COC)/N=C\O  12.1 ± 0.6
COC(=O)C(C[SiH3])CC=O>>C.O=CCC1C[SiH2]OC1=O  -33.9 ± 0.7
CC(=O)CCCCC=O>>C.O=C=CCCCC=O  28.2 ± 0.4